Calculated reactions, lowest barriers found (gas phase, electronic energies; reactants and products apart; closed-shell steps only)

product, barrier, reaction energy (kcal/mol)

From C=CC1C=C1.NC(N)=C1CN1
C=C/C=C\[C@H]1C(N)(N)[C@]12CN2	30.7 ± 2.1	-51.4 ± 0.8

* * *

From CC#C[C@H](C(=S)N=S)[C@H](C)N
CC#C[C@@]1([C@H](C)N)S/C1=N/S	30.7 ± 2.1	-8.8 ± 2.1
CC=C=CC(=S)N=S.CC=N	40.9 ± 2.1	18.4 ± 2.1

* * *

From C=CC(C)/C=C/O
C[C@H]1[C@@H](C)[C@@H]1C=O	56.2 ± 0.3	-7.2 ± 0.3
C[C@H]1C(C=O)[C@@H]1C	56.3 ± 0.3	-7.4 ± 0.3
CC1=CC(O)CC1	101.6 ± 2.0	-19.7 ± 0.3